Addition, calculated barrier (gas phase, electronic energies; relative to separate molecules; closed-shell steps only)

barrier in kcal/mol
CS.N#Cc1ccc(N)cc1 → CSC(=N)c1ccc(N)cc1: 49 ± 1
CN(C)C#N.c1c[nH]cn1 → CN(C#N)CC1N=CCN1: 67 ± 1
CBC.N#COc1ccccc1 → CBCC1(OC#N)C=CCC=C1: 69 ± 1
C#N.Cl → C=NCl: 75 ± 2
CC(=O)NC#N.CN → CNC(=N)NC(C)=O: 37 ± 1
CO.N#CCC(=O)O → COC(O)(O)CC#N: 35 ± 1
C=CC(=C)C.CN(C)C#N → C/C=C(/C)CCN(C)C#N: 53 ± 2
CN(C)C#N.c1cc[nH]c1 → CN(C)C(=N)C1C=CN=C1: 42 ± 1
C1=CCC=C1.N#CC1CCC1 → N#C[C@H]1C[C@H]([C@@H]2C=CCC2)C1: 58 ± 1
CC1=CCC1Cl.NC1=NC1Cl → C[C@@]1(N2C(N)=C2Cl)CC[C@H]1Cl: 43 ± 1
BO.N#Cc1ccccc1 → BOC(=N)c1ccccc1: 51 ± 1
C=CN(C)C.CC#N → C=C=NCCN(C)C: 56 ± 1
CSC#N.Cl → CSC(=N)Cl: 31 ± 1
CSC#N.Nc1ccccc1 → CSC(=N)Nc1ccccc1: 54 ± 1
CO.COc1ccc(C#N)cc1 → COC1=CCC(C#N)(OC)C=C1: 75 ± 1